Partners for CC(Cl)C(=O)O: lowest calculated barriers found (electronic energies, gas phase; reactants and products apart; from a machine-learned potential, ±3 kJ/mol)

methylborane: CBO[C@@H](O)[C@H](C)Cl, barrier 4 kJ/mol, ΔE -181 kJ/mol
dimethylborane: CB(C)O[C@@H](O)[C@@H](C)Cl, barrier 29 kJ/mol, ΔE -176 kJ/mol
N,N-dimethylvinylamine: C/C(Cl)=C(\O)OC(C)N(C)C, barrier 125 kJ/mol, ΔE 38 kJ/mol
cyclopentadiene: C[C@@H](Cl)[C@]1(O)O[C@@H]2C=C[C@H]1C2, barrier 132 kJ/mol, ΔE 7 kJ/mol
hydroxylamine: CC(Cl)C(O)(O)NO, barrier 138 kJ/mol, ΔE -20 kJ/mol
hydrazine: CC(Cl)C(=O)NN.O, barrier 145 kJ/mol, ΔE -41 kJ/mol
ethanol: CCOC(O)(O)C(C)Cl, barrier 161 kJ/mol, ΔE -19 kJ/mol
methanethiol: CSC(O)(O)C(C)Cl, barrier 163 kJ/mol, ΔE 4 kJ/mol